Isomers by computed energy, kcal/mol (electronic energies, gas phase; best shapes found)

CC1(C=O)CN1CS < C[C@H]1CN2CS[C@H]1O2 < CC1=CON(CS)C1
0.0, 4.0 ± 0.6, 19.1 ± 0.6

CC1=CC[C@H](CC(=O)O)[C@H](O)O1 < CC(=O)CCC(C=O)CC(=O)O < C=C(O)CCC(C=O)CC(=O)O < CC(=O)CCC1=COC(O)(O)C1 < C[C@]1(O)CC[C@@H](C=O)C=C(O)O1
0.0, 0.4 ± 0.5, 12.2 ± 0.5, 15.3 ± 0.5, 23.0 ± 0.5

O=C1OCCC=C1F < O=CC/C=C(/F)C=O < O=C=C(F)C1CCO1 < [O-]/C(F)=C1/C2CC[O+]12
0.0, 20.9 ± 0.6, 52.8 ± 0.6, 87.6 ± 0.6

CC(C=O)CC#N < C/C(=C\O)CC#N < CC(C=O)C=C=N < C[C@H]1C=C=N[C@H]1O < C[C@H]1C=C=N[C@@H]1O
0.0, 8.0 ± 0.5, 28.1 ± 0.5, 78.0 ± 2.1, 79.2 ± 2.1

O=CC(CF)Cc1ccc(Cl)cc1 < O=C[C@H]1CC2=CCC(Cl)=C[C@@H]2[C@H]1F < FC[C@H]1CC2=C[C@@H]3C(Cl)=C[C@H]2O[C@H]13
0.0, 14.9 ± 0.9, 77.3 ± 1.0

CO/C(=C/[SiH2]Br)C(C)=O < COC1=C(C)O[SiH2]C1Br < C=C=C(OC)C(Br)[SiH2]O
0.0, 12.6 ± 0.6, 32.2 ± 0.6